Substituent effects on [R]CC(=O)OC with cyanide (addition), computed (electronic energies, gas phase; relative to the pair in contact; lowest routes found; ±0.7 kcal/mol)

R = oxiranyl: COC(=O)CC1CO1.[C-]#N → CO[C@]([O-])(C#N)C[C@@H]1CO1

| R | barrier relative to R = H (kcal/mol) | reaction energy (kcal/mol) |
|---|---|---|
| trifluoromethoxy | -3.2 | 1.2 |
| 4-methoxyphenyl | -3.1 | 3.3 |
| methylsulfonyl | -2.0 | 4.2 |
| oxiranyl | -1.4 | 3.4 |
| mercapto | -0.1 | 4.2 |
| H | 0.0 | 7.5 |
| ethyl | 0.1 | 6.5 |
(R = H: 11.1 kcal/mol)